Isomers, calculated energies in kcal/mol (electronic energies, gas phase; best shapes found; ±0.6 kcal/mol)

N=C/C=C(/O)F < O[C@@]1(F)[C@@H]2N[C@@H]21 < O[C@@]12N[C@@H]1[C@H]2F < [O-][C@]1(F)[C@@H]2[NH2+][C@@H]21
0.0, 49.6, 53.9, 71.0

---

C[C@@H]1CC=CC[C@]1(S)[SiH2]N < C=C[C@@]1([SiH2]N)CC[C@@H](C)S1 < C=CCC/C(=C/C)S[SiH2]N < C=CCCC(S)(C=C)[SiH2]N
0.0, 1.0, 2.5, 23.3

---

CC(=O)CCC(C)Br < CCC(Br)CC(C)=O < CCC(Br)/C=C(\C)O < C=C(O)CC(Br)CC < C[C@@H]1[C@@H](Br)C[C@]1(C)O
0.0, 2.0, 12.2, 13.0, 16.7

---

N[C@@H]1CO[C@@H]2C=NN[C@H]12 < N[C@H]1C[C@H]2C=NN[C@@H]1O2 < N=N[C@H]1N[C@@H]2CO[C@H]1C2 < [N-]=[N+]=C[C@@H]1C[C@H](N)CO1 < N[C@@H]1CO[C@@H]2C=NN[C@@H]12 < N[C@H]1C[C@H]2C=NN(C1)O2
0.0, 2.1, 13.9, 17.6, 21.8, 37.2